Computed activation energies (electronic energies, gas phase; closed-shell steps only)

reaction, barrier (kcal/mol)
C[C@H]1CCCO[C@H]1Br >> CC1(Br)CCCOC1  57.4 ± 0.6
C[C@H]1CCCO[C@H]1Br >> Br.C[C@H]1[C@@H]2CCO[C@H]12  58.8 ± 0.6
C[C@H]1CCCO[C@H]1Br >> CC(C=O)CCCBr  66.5 ± 0.6
C[C@H]1CCCO[C@H]1Br >> CC1=C[OH+]CCC1.[Br-]  85.2 ± 0.6
C[C@H]1CCCO[C@H]1Br >> Br.CC1CCCC1=O  90.3 ± 2.1
C[C@H]1CCCO[C@H]1Br >> CCCC(C)C(=O)Br  91.4 ± 0.6
C[C@H]1CCCO[C@H]1Br >> CC(CBr)CCC=O  93.7 ± 2.1
CNOCN(C)C(C)C >> C=N.CC(C)N(C)CO  59.7 ± 0.7
O=C1CCC1(F)S >> O[C@]12CC[C@@]1(F)S2  39.2 ± 0.5
O=C1CCC1(F)S >> F.O=C1CCC1=S  51.2 ± 0.5
O=C1CCC1(F)S >> O=C(S)C1(F)CC1  63.5 ± 0.5
O=C1CCC1(F)S >> F.O=C1CC=C1S  63.7 ± 0.5
O=C1CCC1(F)S >> CCC1(F)SC1=O  64.5 ± 0.5
O=C1CCC1(F)S >> CCC(=O)C(F)=S  70.7 ± 0.5
O=C1CCC1(F)S >> OC1=CCC1(F)S  84.5 ± 0.5
C=C(OC)C(C)/C(F)=N/C >> C=N[C@]1(F)[C@@H](C)[C@]1(C)OC  61.0 ± 0.8
C=C(OC)C(C)/C(F)=N/C >> C=N[C@]1(F)[C@H](C)[C@@]1(C)OC  61.6 ± 0.7
C=C(OC)C(C)/C(F)=N/C >> C=C(OC)/C(C)=C(/F)NC  69.8 ± 0.7
C=C(OC)C(C)/C(F)=N/C >> C=C1OC/C(=N\C)C1C.F  73.5 ± 0.7
C=C(OC)C(C)/C(F)=N/C >> C/N=C(\F)[C@]1(C)C[C@H]1OC  76.1 ± 0.7
C=C(OC)C(C)/C(F)=N/C >> C#COC.C/C=C(/F)NC  85.3 ± 0.7
C=C(CC)N(C)C(=O)CBr >> CC/C(CC(=O)CBr)=N\C  43.0 ± 0.7
C=C(CC)N(C)C(=O)CBr >> CC/C(C)=[N+](C)/C([O-])=C/Br  51.2 ± 0.7
C=C(CC)N(C)C(=O)CBr >> C#CCC.C/N=C(\O)CBr  78.0 ± 0.7
C=C(CC)N(C)C(=O)CBr >> CCC1=NC(C)(CBr)OC1  80.3 ± 0.7
C=C(CC)N(C)C(=O)CBr >> C/C=C(\CC(=O)CBr)NC  82.3 ± 0.7
C=C(CC)N(C)C(=O)CBr >> CC[C@]1(C)[C@H](Br)C(=O)N1C  89.2 ± 0.7
C=C/C(=C/CO)CC >> CCC1=CCC1CO  44.0 ± 0.3
C=C/C(=C/CO)CC >> C=CC1(CCO)CC1  75.0 ± 2.0
C=C/C(=C/CO)CC >> C=C[C@H](CC)[C@H]1CO1  75.5 ± 0.3
C=C/C(=C/CO)CC >> C=C=C(C=C)CC.O  79.6 ± 0.3
C=C/C(=C/CO)CC >> C.C=CC(=C)/C=C\O  85.0 ± 0.3
C[C@H]1CC(F)=N[C@@H](CN)O1 >> C=C(F)/N=C/CN.CC=O  53.3 ± 0.7
C[C@H]1CC(F)=N[C@@H](CN)O1 >> C[C@H]1C[C@@]2(F)NC[C@H](N2)O1  61.1 ± 0.8
C[C@H]1CC(F)=N[C@@H](CN)O1 >> C=N.C[C@H]1C[C@H](F)N=CO1  61.9 ± 0.7
C[C@H]1CC(F)=N[C@@H](CN)O1 >> CC(O)C/C(F)=N\C=C/N  70.5 ± 0.7
C[C@H]1CC(F)=N[C@@H](CN)O1 >> CC(O)C/C(F)=N\C=C\N  73.3 ± 0.7
C[C@H]1CC(F)=N[C@@H](CN)O1 >> C=CC/C(F)=N\C(O)CN  73.4 ± 0.7
CC/C(=N/O)C(C)N >> C/C=C(\CC)N=O.N  43.5 ± 0.6